Calculated relative energies of isomers, kcal/mol (electronic energies, gas phase; best shapes found; from a machine-learned potential, ±0.4 kcal/mol)

isomer,energy
C=C1NC(F)P1,0.0
C=C=NC(F)P,11.6
FC1N[C]CP1,14.1
C#CNC(F)P,24.5